Easiest reactions found, calculated (gas phase, no zero-point energy; products apart; from a machine-learned potential)

# C=CC(=C)SC(C)C

| product | reaction energy (kcal/mol) | barrier (kcal/mol) | kind |
|---|---|---|---|
| CC(C)SC1=CCC1 | +7.0 ± 0.6 | 42.8 ± 0.6 | ring closure (ring of 4) |
| C=CC.C=CC(C)=S | +19.7 ± 0.6 | 47.3 ± 0.6 | loss of propene |
| C=C1S[C@H](C)C[C@H]1C | -19.9 ± 0.6 | 67.1 ± 2.1 |  |
| C/C=C1\CCC(C)S1 | -19.7 ± 0.6 | 70.4 ± 2.1 |  |